Computed reactant, transition state and product (electronic energies, gas phase; ±0.8 kcal/mol)

CS[C@H](Br)[C@](F)(ON)O[SiH2]N → CSC[C@](F)(ON)O[Si@H](N)Br

Start (Å)
C -3.51 -0.26 -1.76
S -1.85 0.35 -2.05
C -1.15 -0.06 -0.46
Br -1.90 1.03 0.99
C 0.38 0.10 -0.45
F 0.71 1.38 -0.81
O 0.83 -0.77 -1.44
N 2.27 -0.73 -1.47
O 0.90 -0.19 0.76
Si 1.87 0.79 1.71
N 1.97 0.13 3.27
H -4.07 -0.07 -2.68
H -3.98 0.28 -0.94
H -3.51 -1.33 -1.56
H -1.37 -1.08 -0.18
H 2.47 -0.49 -2.44
H 2.53 -1.70 -1.34
H 3.22 0.81 1.14
H 1.25 2.11 1.79
H 2.58 -0.64 3.47
H 1.18 0.15 3.89

Saddle point (Å), 41.8 kcal/mol above the start
C -2.91 1.08 -1.00
S -1.25 1.12 -1.71
C -0.40 0.25 -0.59
Br -2.01 -0.74 2.05
C 1.00 -0.28 -0.91
F 1.66 0.64 -1.70
O 0.78 -1.43 -1.60
N 2.05 -2.07 -1.86
O 1.70 -0.46 0.24
Si 1.42 0.71 1.39
N 1.09 0.13 2.91
H -3.49 1.82 -1.53
H -2.85 1.30 0.07
H -3.32 0.09 -1.13
H -0.97 -0.28 0.20
H 1.97 -2.32 -2.84
H 1.98 -2.94 -1.33
H 2.48 1.72 1.40
H 0.19 1.28 0.62
H 1.50 0.54 3.73
H 0.20 -0.35 3.06

Product (Å), -38.2 kcal/mol from the start
C -2.95 1.49 -1.84
S -1.36 0.77 -2.29
C -0.90 0.22 -0.63
Br -0.99 0.01 3.20
C 0.56 -0.17 -0.53
F 1.35 0.94 -0.73
O 0.82 -1.09 -1.52
N 2.19 -1.50 -1.47
O 0.87 -0.70 0.70
Si 0.96 0.05 2.15
N 2.03 -0.84 3.10
H -3.39 1.86 -2.76
H -2.82 2.31 -1.14
H -3.60 0.73 -1.41
H -1.50 -0.64 -0.33
H 2.53 -1.28 -2.40
H 2.12 -2.51 -1.42
H 1.27 1.46 1.94
H -1.07 1.04 0.08
H 2.88 -1.22 2.73
H 1.82 -1.14 4.03

Changing bonds at start, saddle and product (Å; atoms numbered as listed): C3–Br4 1.96, 3.25, 3.84; Si10–H19 1.47, 1.55, 3.07; C3–H19 3.94, 1.70, 1.09; Br4–Si10 3.84, 3.78, 2.21